Loss of ethane, calculated reaction energy (electronic energies, gas phase; products apart; closed-shell steps only; machine-learned potential)

reaction energy in kJ/mol
CC[C@H](O)C[C@@H](C)OC>>CC.COC(C)CC=O  66 ± 2
CCC(Cl)/C=N\CO>>CC.O/C=N/C=C/Cl  34 ± 2
C=C(Br)C(N)(F)CC>>C=C(Br)C(=N)F.CC  89 ± 2
CCP(O)CC>>C/C=P/O.CC  103 ± 2
CCC1NSCN1C>>CC.CN1C=NSC1  35 ± 2
CCC(=N)CC(C)CC>>CC.CCC(C)CC#N  15 ± 3
CCC(C)(CCF)NC(C)C>>C/C(=C\CF)NC(C)C.CC  56 ± 3
C=C=CC(=N)CC>>C=C=CC#N.CC  42 ± 2
C=C([C@H](N)O)[C@H](C)CC>>C=CC(=C)C(N)O.CC  91 ± 3
CCP(O)CC>>CC.CCP=O  92 ± 2
CC[C@H](O)[C@@](N)(F)OC>>CC.COC(N)(F)C=O  87 ± 3
CCC(=N)OCOC>>CC.COCOC#N  110 ± 2